Loss of ethylene, calculated (gas phase, no zero-point energy; products apart; closed-shell steps only)

(barrier, reaction energy; kcal/mol)
C=C(CO)SCC | C=C.CC(=S)CO | 45.7 ± 0.5 | +18.9 ± 0.5
C#CCC(=C)C(Cl)CC | C#CC/C(C)=C\Cl.C=C | 60.8 ± 0.6 | +26.5 ± 0.6
C/C=C(\C[SiH3])C(C)(F)CC | C=C.CC/C(C[SiH3])=C(/C)F | 61.4 ± 0.7 | +27.6 ± 0.7
CCN(CN)C(N)=S | C=C.NC/N=C(/N)S | 62.1 ± 0.6 | +36.9 ± 0.6
C=N/C(C)=N\C(Br)CC | C=C.C=NC(C)/N=C/Br | 66.5 ± 0.6 | +35.4 ± 0.6
CCOC(C)OCO | C=C.CC(O)OCO | 71.3 ± 0.3 | +16.4 ± 0.3
CCC(N)(F)C(N)=O | C=C.N/C(O)=C(/N)F | 75.1 ± 0.6 | +55.3 ± 0.6
CCSCCF | C=C.FCCS | 75.7 ± 0.4 | +24.8 ± 0.4
C=NC(C)(F)SCC | C=C.C=NC(C)(F)S | 76.3 ± 0.6 | +26.2 ± 0.6
CCNC(N)(F)CC | C=C.CCC(N)(N)F | 76.7 ± 0.6 | +19.9 ± 0.6
BCCC(C)(C)C=C | BCCC(=C)C.C=C | 106.5 ± 2.1 | +30.6 ± 0.6
CCC[C@@H](CBr)[C@@H](P)CC | C=C.CCCC(CP)CBr | 110.8 ± 0.7 | +25.0 ± 0.7